Computed reactions, easiest found (electronic energies, gas phase; products apart; machine-learned potential, ±0.7 kcal/mol)

{
  "reactant": "CCOC(C)(Cl)C(N)(N)Cl",
  "reactions_kcal_mol": [
    {
      "product": "CCOC(C)(Cl)C(=N)N.Cl",
      "barrier": 9.8,
      "reaction_energy": 6.7,
      "type": "loss of hydrogen chloride"
    },
    {
      "product": "CCOC(Cl)(Cl)C(C)(N)N",
      "barrier": 61.5,
      "reaction_energy": 4.4
    },
    {
      "product": "C=C.CC(O)(Cl)C(N)(N)Cl",
      "barrier": 62.9,
      "reaction_energy": 17.5,
      "type": "loss of ethylene"
    },
    {
      "product": "CCOC(CCl)C(N)(N)Cl",
      "barrier": 70.8,
      "reaction_energy": 8.8
    }
  ]
}